Easiest reactions found, calculated (gas phase, no zero-point energy; reactants and products apart; closed-shell steps only; machine-learned potential)

# CP1CNCO1.N=CC#CN=S
→ [NH-]C=C=C=N[SH+]CP1CNCO1: reaction energy -33 ± 9 kJ/mol; barrier 122 ± 9 kJ/mol  (addition)
→ CP1CN(C(N)C#CN=S)CO1: reaction energy -60 ± 9 kJ/mol; barrier 169 ± 9 kJ/mol  (addition)

# CC(C)(CN)C(O)(C=O)CCl
→ CC1(C)CN[C@H](O)[C@@]1(O)CCl: reaction energy -39 ± 3 kJ/mol; barrier 99 ± 3 kJ/mol
→ CC(C)=CN.O/C=C(\O)CCl: reaction energy 99 ± 3 kJ/mol; barrier 229 ± 3 kJ/mol
→ CC(C)(CN)[C@]1(CCl)O[C@H]1O: reaction energy 76 ± 3 kJ/mol; barrier 232 ± 3 kJ/mol
→ CC(C)(CN)C(=O)CC=O.Cl: reaction energy 20 ± 3 kJ/mol; barrier 247 ± 3 kJ/mol  (loss of hydrogen chloride)

# NC#C/N=C/O.S=C1CC(=S)N2N=C1O2
→ NC1=C=N[C@H](O)S[C@@]12CC(=S)C1=NN2O1: reaction energy -66 ± 5 kJ/mol; barrier 73 ± 4 kJ/mol  ([4+2] cycloaddition)

# C=CN(N[SiH3])C(O)CO
→ C/C=N\N[SiH3].O=CCO: reaction energy 24 ± 3 kJ/mol; barrier 177 ± 3 kJ/mol
→ C[C@H]1OC[C@@H](O)N1N[SiH3]: reaction energy -41 ± 3 kJ/mol; barrier 225 ± 3 kJ/mol
→ C=CN([SiH2]N)C(O)CO: reaction energy -221 ± 3 kJ/mol; barrier 246 ± 9 kJ/mol
→ C=CN(N[SiH2]O)C(C)O: reaction energy -195 ± 3 kJ/mol; barrier 313 ± 3 kJ/mol

# C=C1CC=C1NOC
→ C=C1CCC1=N.C=O: reaction energy -121 ± 2 kJ/mol; barrier 129 ± 3 kJ/mol  (loss of formaldehyde)
→ C=C=C(C=C)NOC: reaction energy 29 ± 2 kJ/mol; barrier 172 ± 2 kJ/mol  (ring opening)
→ CO/N=C1\[C@H]2C[C@@]12C: reaction energy 50 ± 2 kJ/mol; barrier 292 ± 2 kJ/mol
→ C=C1CC/C1=N/OC: reaction energy -64 ± 2 kJ/mol; barrier 302 ± 2 kJ/mol  ([1,3] hydrogen shift)

# C/C(C#C/C=N\O)=C/N
→ CC(=C=C/C=N\[O-])C=[NH2+]: reaction energy 151 ± 9 kJ/mol; barrier 160 ± 3 kJ/mol  ([1,4] hydrogen shift)
→ CC(=C=C/C=N\O)C=N: reaction energy 10 ± 3 kJ/mol; barrier 190 ± 3 kJ/mol  ([1,5] hydrogen shift)
→ CC(=C=C=CN[O-])C=[NH2+]: reaction energy 28 ± 3 kJ/mol; barrier 225 ± 3 kJ/mol  ([1,2] hydrogen shift)

# CC1CC(=O)C1=C=O.N#N
→ CC(=C=C=O)CC(=O)N=N: reaction energy 279 ± 3 kJ/mol; barrier 406 ± 3 kJ/mol
→ CC(C=C=O)C(=C=O)N=N: reaction energy 247 ± 3 kJ/mol; barrier 421 ± 3 kJ/mol

# CC[C@H]1[C@H](S)[C@H]1OC
→ CCCC(C=S)OC: reaction energy -33 ± 2 kJ/mol; barrier 240 ± 2 kJ/mol
→ CCC(C=S)COC: reaction energy -30 ± 2 kJ/mol; barrier 264 ± 2 kJ/mol
→ CC/C(=C\S)COC: reaction energy -32 ± 2 kJ/mol; barrier 291 ± 2 kJ/mol